Isomers, calculated energies in kcal/mol (gas phase, electronic energies; best shapes found; machine-learned potential)

| isomer | energy |
|---|---|
| CCC1(O)C=CNCN1 | 0 |
| C=NC(O)(CC)CC=N | 8 ± 1 |
| C=NC(O)(/C=C\N)CC | 11 ± 1 |

| isomer | energy |
|---|---|
| CCC#C/C=N\OC(C)C | 0 |
| CCC(=C=CN=O)C(C)C | 8 ± 1 |
| CC(C)C1=C(/C=N\O)C1C | 9 ± 1 |

| isomer | energy |
|---|---|
| CCC1(C)NCO[SiH2]O1 | 0 |
| CCC1([SiH2]O)COCN1 | 37 ± 1 |
| CCC1(O[SiH3])COCN1 | 45 ± 1 |
| C=NC(CC)(CO)O[SiH3] | 54 ± 1 |
| CC/C(=N/COC)O[SiH3] | 55 ± 1 |

| isomer | energy |
|---|---|
| FC1=CC(Br)C=N1 | 0 |
| FC1N=C/C1=C/Br | 27 ± 1 |
| FC1=C/C(=C/Br)N1 | 32 ± 1 |
| FC1=N[C@@H]2[C@H](Br)[C@H]12 | 40 ± 1 |
| FC1=N[C]C(Br)C1 | 58 ± 2 |

| isomer | energy |
|---|---|
| C[Si]1(C=C=O)CCS1 | 0 |
| C[Si]1(C#CO)CCS1 | 32 ± 1 |
| C[Si]1(C#C[O-])CC[SH+]1 | 44 ± 1 |
| C/[Si](C=C=O)=C\CS | 51 ± 1 |
| C=[Si](C=C=O)CCS | 53 ± 1 |

| isomer | energy |
|---|---|
| N#CC(=O)NCC(S)Cl | 0 |
| N#C/C(O)=N\CC(S)Cl | 12 ± 1 |
| N=C1C(O)=N[C@@H]1[C@@H](S)Cl | 29 ± 1 |
| OC1=NCC(Cl)SN[C]1 | 52 ± 1 |

| isomer | energy |
|---|---|
| CC12C(=O)C(=O)CN1P2O | 0 |
| O=C1CNC2(CP2O)C1=O | 2 ± 1 |
| O=C1CN=C(CPO)C1=O | 3 ± 1 |
| O=C1CNC2=CP(O)C12O | 13 ± 1 |
| C=NC1(C(=O)C=O)CP1O | 22 ± 1 |
| O=C1[C@@]2(O)CN2[C@@]12CP2O | 37 ± 1 |

| isomer | energy |
|---|---|
| CCC1(CC)CC([SiH3])N=C1C | 0 |
| C=C1NC([SiH3])CC1(CC)CC | 9 ± 1 |
| C=C(/N=C\[SiH3])C(C)(CC)CC | 25 ± 1 |

| isomer | energy |
|---|---|
| O[SiH2]C#CC(O)CSS | 0 |
| O[SiH2]/C=C1/C(O)CS1=S | 2 ± 1 |
| O[SiH2]/C=C1/OC1CSS | 8 ± 1 |

| isomer | energy |
|---|---|
| N=C(CCC=O)C(O)Cl | 0 |
| OC(Cl)C1=NOCCC1 | 26 ± 1 |
| C=CC/C(=N\O)C(O)Cl | 37 ± 1 |
| O/C(Cl)=C1\CCCON1 | 40 ± 1 |
| C=CC[C@@H](N=O)[C@@H](O)Cl | 55 ± 1 |